Loss of ammonia, calculated (gas phase, no zero-point energy; closed-shell steps only)

(barrier; eV)
C=C1[C@@H](C)CN[C@H]1N → C=C1C=NCC1C.N: 2.54 ± 0.02
C[C@H](O)[C@H](N)NN → CC(O)/C=N/N.N: 2.26 ± 0.02
C=C[C@H](CN=C)C(=O)[C@H](N)O → C=CC(CN=C)C(=O)C=O.N: 2.14 ± 0.03
C=CC(N)NC → C=C/C=N/C.N: 2.74 ± 0.09
C[C@H](O)[C@H](N)NN → CC(O)C(=N)N.N: 3.34 ± 0.02
CO[C@]1(C)[C@@H](N)CCS[C@@H]1C → CO[C@]1(C)C=CCS[C@@H]1C.N: 3.57 ± 0.03
C=C1C(ON)C1(C)C → C#CC(C)(C)C=O.N: 1.92 ± 0.09
CC(N)C[SiH2]S → C=CC[SiH2]S.N: 3.23 ± 0.02
C[C@H]1C[C@H](NCN)OC1=S → C=N[C@H]1C[C@H](C)C(=S)O1.N: 2.23 ± 0.03
CO/C(C)=C(\CCN)OCN → C=C/C(OCN)=C(/C)OC.N: 2.77 ± 0.03